Computed reactant, transition state and product (gas phase, electronic energies; from a machine-learned potential, ±0.6 kcal/mol)

CC(C(=N)O)C(C)(Cl)Cl → CC(C(N)=O)C(C)(Cl)Cl ([1,3] hydrogen shift)

Reactant (Å):
C 0.524 1.767 -0.730
C -0.244 0.530 -0.290
C 0.106 -0.668 -1.149
N 1.245 -1.106 -1.482
O -1.008 -1.303 -1.582
C -0.087 0.186 1.202
C -0.784 -1.099 1.598
Cl 1.643 0.054 1.648
Cl -0.797 1.526 2.158
H 0.310 1.975 -1.776
H 1.598 1.627 -0.620
H 0.230 2.629 -0.135
H -1.312 0.703 -0.422
H 1.985 -0.546 -1.074
H -0.699 -2.044 -2.117
H -0.337 -1.938 1.069
H -0.684 -1.255 2.668
H -1.839 -1.029 1.338

Transition state (Å), 34.5 kcal/mol above it:
C 0.535 1.752 -0.638
C -0.283 0.524 -0.263
C 0.078 -0.654 -1.124
N 1.202 -0.943 -1.712
O -0.765 -1.585 -1.420
C -0.201 0.143 1.228
C -1.022 -1.074 1.598
Cl 1.502 -0.151 1.696
Cl -0.809 1.531 2.185
H 0.406 1.968 -1.697
H 1.593 1.589 -0.442
H 0.212 2.615 -0.064
H -1.342 0.713 -0.445
H 2.052 -0.408 -1.631
H 0.363 -1.915 -2.024
H -0.643 -1.951 1.079
H -0.969 -1.231 2.672
H -2.057 -0.912 1.304

Product (Å), at -11.8 kcal/mol:
C 0.410 1.728 -0.822
C -0.380 0.535 -0.298
C -0.220 -0.694 -1.194
N 1.047 -1.132 -1.404
O -1.186 -1.210 -1.723
C -0.137 0.211 1.183
C -0.841 -1.049 1.636
Cl 1.618 0.045 1.545
Cl -0.746 1.583 2.160
H 0.145 1.909 -1.862
H 1.482 1.554 -0.769
H 0.178 2.619 -0.244
H -1.446 0.756 -0.358
H 1.806 -0.809 -0.833
H 1.161 -1.973 -1.940
H -0.436 -1.909 1.104
H -0.702 -1.190 2.705
H -1.903 -0.964 1.415

Changing bonds at start, saddle and product (Å; atoms numbered as listed): O5–H15 0.97, 1.32, 2.48; N4–H15 2.25, 1.32, 1.00


CP(C)CC(=N)N → C=C(N)N.C=PC

Reactant (Å):
C -0.849 0.793 -0.732
C -0.735 1.069 0.741
N -1.543 0.655 1.642
N 0.400 1.752 1.128
P -0.022 -0.755 -1.361
C -0.526 -1.966 -0.079
C 1.717 -0.482 -0.844
H -0.442 1.617 -1.322
H -1.902 0.702 -0.996
H -2.293 0.119 1.218
H 0.781 2.409 0.472
H 0.372 2.077 2.081
H -1.597 -2.155 -0.148
H -0.288 -1.633 0.931
H -0.010 -2.905 -0.281
H 2.158 0.312 -1.447
H 1.809 -0.225 0.210
H 2.274 -1.397 -1.045

Transition state (Å), 46.8 kcal/mol above it:
C -0.882 1.066 -0.778
C -0.712 1.048 0.617
N -1.517 0.276 1.404
N 0.478 1.367 1.197
P -0.165 -0.917 -1.299
C -0.452 -1.895 0.084
C 1.618 -0.495 -1.117
H -0.271 1.739 -1.370
H -1.904 0.991 -1.119
H -2.433 0.210 0.975
H 1.098 1.994 0.721
H 0.475 1.408 2.201
H -1.269 -2.603 0.029
H -1.099 -0.747 1.192
H 0.386 -2.188 0.710
H 1.863 0.397 -1.693
H 1.890 -0.340 -0.072
H 2.199 -1.324 -1.516

Product (Å), at 34.8 kcal/mol:
C -0.923 1.732 -0.581
C -0.733 1.166 0.620
N -1.713 0.469 1.330
N 0.482 1.174 1.308
P -0.098 -1.518 -1.432
C -0.146 -2.358 -0.000
C 1.560 -0.719 -1.374
H -0.173 2.372 -1.017
H -1.842 1.570 -1.124
H -2.566 0.374 0.800
H 1.160 1.798 0.903
H 0.361 1.356 2.293
H -1.008 -2.976 0.223
H -1.379 -0.446 1.606
H 0.641 -2.332 0.744
H 1.510 0.254 -1.858
H 1.902 -0.596 -0.349
H 2.268 -1.336 -1.927

Bond lengths, start to saddle to product (Å; atoms in order): C1–P5 1.86, 2.17, 3.46; C6–H14 1.09, 1.72, 2.79; N3–H14 2.71, 1.13, 1.01


C/N=C/CC(=N)N1NN1 → C/N=C/CC(=N)[N-][NH+]=N (ring opening)

Reactant (Å):
C 2.212 -1.927 -0.609
N 1.491 -1.187 0.409
C 1.229 0.026 0.153
C 0.489 0.894 1.130
C -0.807 1.380 0.550
N -1.001 2.578 0.198
N -1.811 0.340 0.517
N -2.746 0.551 -0.562
N -1.668 -0.435 -0.712
H 2.481 -1.314 -1.476
H 1.596 -2.761 -0.940
H 3.116 -2.346 -0.171
H 1.524 0.497 -0.791
H 1.084 1.775 1.365
H 0.304 0.317 2.033
H -1.934 2.670 -0.203
H -3.583 0.060 -0.252
H -2.036 -1.353 -0.462

Transition state (Å), 37.0 kcal/mol above it:
C 2.298 -1.895 -0.552
N 1.545 -1.184 0.463
C 1.314 0.043 0.251
C 0.502 0.869 1.207
C -0.813 1.227 0.551
N -1.038 2.390 0.115
N -1.643 0.047 0.534
N -2.953 0.620 -0.956
N -1.944 -0.350 -0.726
H 2.587 -1.263 -1.398
H 1.692 -2.724 -0.918
H 3.190 -2.322 -0.099
H 1.662 0.551 -0.657
H 1.012 1.803 1.438
H 0.332 0.290 2.112
H -1.964 2.429 -0.313
H -3.560 0.544 -0.128
H -2.280 -1.309 -0.751

Product (Å), at -23.1 kcal/mol:
C 2.970 -1.702 -0.036
N 1.838 -1.162 0.691
C 1.365 -0.063 0.280
C 0.208 0.605 0.967
C -0.896 0.900 -0.008
N -1.076 2.092 -0.430
N -1.549 -0.269 -0.461
N -3.743 0.648 -0.246
N -2.839 -0.205 -0.565
H 3.282 -1.074 -0.877
H 2.711 -2.692 -0.405
H 3.805 -1.820 0.652
H 1.780 0.461 -0.589
H 0.533 1.558 1.381
H -0.143 -0.050 1.762
H -1.810 2.132 -1.138
H -3.272 1.459 0.159
H -3.222 -1.056 -0.960

Bond lengths, start to saddle to product (Å; atoms in order): N7–N8 1.44, 2.06, 2.39